[R]C#N with diazomethane ([3+2] cycloaddition): computed barriers against R (electronic energies, gas phase; relative to separate molecules; lowest routes found; from a machine-learned potential, ±0.02 eV)

R = methylsulfinyl: C=[N+]=[N-].CS(=O)C#N → CS(=O)C1=NCN=N1

barrier, eV
C=[N+]=[N-].N#CCCl → ClCC1=NCN=N1: 0.84
C=[N+]=[N-].N#CC(N)=O → NC(=O)C1=NCN=N1: 0.79
C#N.C=[N+]=[N-] → C1=NCN=N1: 0.93
C=[N+]=[N-].C[Si](C)(C)C#N → C[Si](C)(C)C1=NCN=N1: 0.91
C=[N+]=[N-].CS(=O)C#N → CS(=O)C1=NCN=N1: 0.65